Computed barriers for different R in [R]C1C=N1 (electronic energies, gas phase; lowest routes found; machine-learned potential)

R = methoxymethyl: COCC1C=N1 → [C-]#[N+]CCOC

| R | barrier (kcal/mol) | reaction energy (kcal/mol) |
|---|---|---|
| hydroxy | 39.2 ± 0.3 | -16.6 ± 0.3 |
| isopropenyl | 39.7 ± 0.4 | -19.2 ± 0.4 |
| trimethylsilyl | 39.9 ± 0.5 | -24.0 ± 0.5 |
| dihydroxyboryl | 40.4 ± 0.4 | -23.7 ± 0.4 |
| vinyl | 40.4 ± 0.3 | -19.4 ± 0.3 |
| 2-oxopropyl | 40.6 ± 0.5 | -22.2 ± 0.5 |
| methylthio | 40.6 ± 0.4 | -19.2 ± 0.3 |
| acetamido | 40.7 ± 0.5 | -16.5 ± 0.5 |
| silyl | 40.8 ± 0.3 | -22.4 ± 0.3 |
| dimethylphosphino | 41.0 ± 0.4 | -23.1 ± 0.4 |
| methoxymethyl | 41.0 ± 0.4 | -22.2 ± 0.4 |
| mercapto | 41.1 ± 0.3 | -18.2 ± 0.3 |
| acetyl | 41.3 ± 0.4 | -17.4 ± 0.4 |
| cyclobutyl | 41.4 ± 0.5 | -22.4 ± 0.5 |
| carbamoyl | 41.5 ± 0.4 | -18.7 ± 0.4 |
| methyl | 41.6 ± 0.3 | -22.1 ± 0.3 |
| isopropyl | 41.6 ± 0.4 | -22.7 ± 0.4 |
| 2-hydroxyethyl | 41.6 ± 0.4 | -22.3 ± 0.4 |
| ethyl | 41.7 ± 0.3 | -22.4 ± 0.3 |
| oxiranyl | 41.7 ± 0.5 | -20.5 ± 0.4 |
| allyl | 41.8 ± 0.4 | -21.9 ± 0.4 |
| fluoromethyl | 41.9 ± 0.4 | -21.0 ± 0.4 |
| ethynyl | 41.9 ± 0.4 | -16.9 ± 0.4 |
| tert-butyl | 42.0 ± 0.5 | -22.8 ± 0.5 |
| chloromethyl | 42.5 ± 0.4 | -20.6 ± 0.3 |
| acetoxy | 42.7 ± 0.5 | -17.1 ± 0.5 |
| H | 42.8 ± 0.2 | -23.4 ± 0.2 |
| aminomethyl | 42.9 ± 0.4 | -21.8 ± 0.3 |
| hydroxymethyl | 42.9 ± 0.4 | -21.6 ± 0.4 |
| methoxycarbonyl | 43.1 ± 0.5 | -16.4 ± 0.5 |
| carboxy | 43.4 ± 0.4 | -16.0 ± 0.4 |
| cyanomethyl | 43.4 ± 0.4 | -20.1 ± 0.4 |
| carboxymethyl | 43.6 ± 0.5 | -21.1 ± 0.5 |
| difluoromethyl | 44.5 ± 0.4 | -19.6 ± 0.4 |
| chloro | 44.5 ± 0.3 | -15.9 ± 0.3 |
| cyano | 44.6 ± 0.3 | -14.9 ± 0.3 |
| bromo | 44.6 ± 0.3 | -16.9 ± 0.3 |
| trifluoromethoxy | 44.8 ± 0.6 | -14.7 ± 0.6 |
| methylsulfonyl | 44.8 ± 0.5 | -16.2 ± 0.5 |
| fluoro | 45.1 ± 0.3 | -14.7 ± 0.3 |
| trifluoromethyl | 45.8 ± 0.5 | -18.4 ± 0.5 |